[R]CC=C=O with acetic acid (addition): computed barriers for 7 substituents R (electronic energies, gas phase; relative to separate molecules; lowest routes found)

R = carboxy: CC(=O)O.O=C=CCC(=O)O → CC(=O)OC(=O)CCC(=O)O

barrier, reaction energy (kJ/mol)
carboxy: 53 ± 2, -116 ± 2
H: 55 ± 1, -112 ± 1
hydroxy: 55 ± 2, -114 ± 2
amino: 55 ± 3, -114 ± 3
aminomethyl: 56 ± 3, -110 ± 3
2-furyl: 59 ± 2, -114 ± 2
dimethylamino: 63 ± 3, -105 ± 3